Isomers by computed energy, eV (electronic energies, gas phase; best shapes found; ±0.016 eV)

CCC(C)(F)CN  0.00
CC(C)(N)CCF  0.14
CC(C)(CN)CF  0.19

C[C@@H]1CCC[C@]1(C)C=O  0.00
C[C@@H]1[C@H]2CC[C@]1(C)CO2  0.13
CCC1(C)CC=COC1  0.46

CC1=C[C@@H]2C[C@H]1C[C@@H]2C  0.00
C[C@H]1C[C@H]2C=C[C@]1(C)C2  0.04
CC#CCC(C)/C=C/C  1.49
C#C[C@@H](C)[C@@H](C)CC=C  1.73
CC1=C=C[C@@H](C)C[C@@H]1C  1.84
CC1=C2C[C@]2(C)C[C@@H]1C  2.12

CO[C@@]1(C)OCC(C)(C)[C@H]1C  0.00
CO/C(C)=C(/C)C(C)(C)CO  0.93
CO[C@@H](C)[C@]1(C)[C@@H](O)C1(C)C  1.21